[1,5] hydrogen shift: 10 computed examples (electronic energies, gas phase; closed-shell steps only; machine-learned potential, ±0.6 kcal/mol)

reaction energy, barrier in kcal/mol
- O=C(F)C1=C(O)CC1 → O=C1CC/C1=C(/O)F: 8.7, 13.0
- CC1C=C(N)C=N1 → Cc1cc(N)c[nH]1: -10.5, 34.6
- O=C(Br)O/N=c1/cc[nH]o1 → O=C(Br)ONc1ccno1: -9.8, 96.5
- CC1=CCC(Br)=C1CF → CC1=C(CF)C(Br)=CC1: 1.1, 32.2
- CC/C(=C/C=N)NC → CCC(/C=C\N)=N\C: 0.3, 8.2
- C#CN/C(=C/O)C(=O)F → C#CN/C(C=O)=C(/O)F: 10.7, 12.6
- C=C(S)/C(Cl)=C(O)/C=C/O → C/C(S)=C(\Cl)C(O)=C=CO: 16.1, 91.9
- C=C=C/C=C\N → C#C/C=C\CN: 8.1, 59.5
- O=C=C/N=C1\C=CC1 → O=C=CNC1=CC=C1: 41.8, 87.3
- CC(=S)C1=C(Br)C1C → CC1=C(Br)C/1=C(\C)S: 6.4, 47.0